Loss of propene, calculated reaction energy and barrier (gas phase, no zero-point energy; products apart; closed-shell steps only; machine-learned potential, ±2 kJ/mol)

(reaction energy, barrier; kJ/mol)
C=CC(C)(N)C(=C)C>>C=CC.C=CC(C)=N  61  413
CC(C)OC=C=NO>>C=CC.O=C/C=N\O  -20  201
C=CC[SiH2]C>>C=CC.C=[SiH2]  219  248
C=CCC[SiH2]OC(F)(F)F>>C=CC.C=[SiH]OC(F)(F)F  193  287
C[SiH2]C(C)C>>C=CC.C[SiH3]  124  364
C#CP(C)C(C)C>>C=C=PC.C=CC  112  217